[R]C[Si](C)(C)Cl with hydrogen chloride: calculated barriers for 7 substituents R (gas phase, no zero-point energy; reactants and products apart; lowest routes found; machine-learned potential, ±0.6 kcal/mol)

R = silyl: C[Si](C)(Cl)C[SiH3].Cl → C.C[Si](Cl)(Cl)C[SiH3]

| R | barrier (kcal/mol) | reaction energy (kcal/mol) |
|---|---|---|
| vinyl | 44 | -26 |
| amino | 38 | -26 |
| chloromethyl | 46 | -25 |
| bromo | 47 | -24 |
| 2-oxopropyl | 48 | -26 |
| dimethylphosphino | 43 | -26 |
| silyl | 37 | -26 |